Isomers by computed energy, kcal/mol (gas phase, electronic energies; best shapes found; ±0.6 kcal/mol)

O=CSC1CCC=N1 < N=CC/C=C/SC=O < O=CSCC1CC=N1
0, 15, 23

---

C=NC(=O)NC(C)(N)Br < C=C(N=O)NC(C)(N)Br < C[C@](N)(Br)N[C@@]12CN1O2
0, 68, 87

---

CC1=NCC(N)(CN)C1 < C[C@@]12C[C@@](N)(CN1)CN2 < CC(C)=NCC(=N)CN < C/N=C(/C)CC(=N)CN < C=NC(C)CC(=N)CN < C[C@]12C[C@](CN)(CN1)N2
0, 2, 14, 17, 18, 25

---

O[C@]12C[C@H](NCO1)NO2 < NOC1(O)CC=NCO1 < NOC(=O)C/C=N\CO < NO/C(O)=C\C=N/CO
0, 2, 4, 24

---

CC1=C[C@@H](F)[C@@H]([Si@H](C)N)C1 < C[SiH2][C@]1(N)CC(C)=C[C@H]1F < C[SiH2]C(=N)CC(C)/C=C/F < C[SiH-][C@]1([NH3+])CC(C)=C[C@H]1F
0, 33, 50, 83

---

FCCSC1CNC[SiH2]1 < FCCSC/C=N/C[SiH3] < FCCS/C=C/NC[SiH3] < FCCSC/C=[NH+]/C[SiH2-]
0, 12, 15, 58